Lowest calculated barriers found (electronic energies, gas phase; relative to separate molecules; products apart, ions in contact; closed-shell steps only; from a machine-learned potential)

Start: CCCC#COC

| product | barrier (kcal/mol) | reaction energy (kcal/mol) | kind |
|---|---|---|---|
| CCCC(C)=C=O | 54.8 ± 2.0 | -39.9 ± 0.3 | [1,3] shift of a group |
| C=C.C=C=COC | 54.9 ± 0.4 | 19.9 ± 0.3 | loss of ethylene |
| C=[O+]/[C-]=C/CCC | 65.9 ± 0.3 | 43.1 ± 0.3 | [1,4] hydrogen shift |

* * *

Start: C=CCC#CB(O)O

| product | barrier (kcal/mol) | reaction energy (kcal/mol) | kind |
|---|---|---|---|
| OB(O)C1=CC=CC1 | 66.4 ± 0.6 | -27.8 ± 0.6 |  |
| C#C.C=C=CB(O)O | 76.1 ± 0.6 | 40.7 ± 0.6 | loss of acetylene |
| C/C=C/C#CB(O)O | 78.8 ± 0.6 | -5.1 ± 0.6 | [1,3] hydrogen shift |
| OB1C#CCCCO1 | 85.6 ± 0.6 | 13.5 ± 0.6 |  |

* * *

Start: C/C=C\SCO.N#CSNCl

| product | barrier (kcal/mol) | reaction energy (kcal/mol) | kind |
|---|---|---|---|
| C[C@H]1[C@@H](SCO)N1SC#N.Cl | 25.5 ± 0.8 | -21.1 ± 0.8 |  |

* * *

Start: Br[C@]12CS[C@H]1C2.C#CC#CN=C

| product | barrier (kcal/mol) | reaction energy (kcal/mol) | kind |
|---|---|---|---|
| C#CC(=C=NC)[C@]12C[C@@]1(Br)CS2 | 59.0 ± 2.2 | -36.5 ± 0.8 | addition |
| C#CC=C=NC[C@]12C[C@@]1(Br)CS2 | 64.6 ± 0.9 | -36.0 ± 0.8 | addition |
| C=NC=C=C=C[C@H]1[C@@H]2SC[C@]12Br | 74.0 ± 0.8 | -31.6 ± 0.8 | addition |

* * *

Start: OC1=C(F)SCC1

| product | barrier (kcal/mol) | reaction energy (kcal/mol) | kind |
|---|---|---|---|
| OC1(C(F)=S)CC1 | 58.6 ± 2.1 | 11.3 ± 0.5 | [1,3] shift of a group |
| O[C@H]1[C@H]2CS[C@@]12F | 88.3 ± 2.1 | 26.6 ± 0.5 |  |
| CCSC(F)=C=O | 94.3 ± 0.5 | 17.9 ± 0.5 |  |
| FC1=C=CCS1.O | 99.5 ± 0.5 | 58.5 ± 0.5 | loss of water |

* * *

Start: CC(C)[C@H]1CC[C@H]1N

| product | barrier (kcal/mol) | reaction energy (kcal/mol) | kind |
|---|---|---|---|
| CCC(C=N)C(C)C | 63.1 ± 2.1 | -7.9 ± 0.6 |  |

* * *

Start: CC#CC=O

| product | barrier (kcal/mol) | reaction energy (kcal/mol) | kind |
|---|---|---|---|
| C=C=C=CO | 63.1 ± 0.2 | 16.2 ± 0.2 | [1,5] hydrogen shift |
| CC1=CC1=O | 70.1 ± 0.2 | 6.3 ± 0.2 |  |
| C=C=C=C=O.[H][H] | 74.0 ± 0.2 | 40.0 ± 0.2 | loss of hydrogen |
| C#CC.[C-]#[O+] | 81.5 ± 0.2 | -0.2 ± 0.2 | loss of carbon monoxide |

* * *

Start: O=CC#CCCO

| product | barrier (kcal/mol) | reaction energy (kcal/mol) | kind |
|---|---|---|---|
| C=C=CC=O.C=O | 47.5 ± 0.3 | 16.0 ± 0.3 | loss of formaldehyde |
| C=CC#CC=O.O | 62.8 ± 0.3 | 11.4 ± 0.3 | loss of water |
| O=C/C=C1\CCO1 | 76.4 ± 0.3 | -13.8 ± 0.3 |  |
| OC=C=C1CC1O | 80.2 ± 0.3 | 27.2 ± 0.3 |  |
| C#CCCO.[C-]#[O+] | 82.1 ± 0.3 | -0.3 ± 0.3 | loss of carbon monoxide |
| C=O.CC#CC=O | 94.5 ± 0.3 | 18.5 ± 0.3 | loss of formaldehyde |

* * *

Start: C[C@]1(CO)C[C@H](N)[C@@H](S)S1

| product | barrier (kcal/mol) | reaction energy (kcal/mol) | kind |
|---|---|---|---|
| C[C@](S)(CO)C[C@H](N)C=S | 41.3 ± 0.7 | 20.7 ± 0.7 |  |
| C=C(CO)CC(N)C(S)S | 65.4 ± 0.8 | 22.4 ± 0.7 |  |
| C/C(=C/O)CC(N)C(S)S | 70.6 ± 0.7 | 16.6 ± 0.7 |  |
| C[C@]1(CO)C=C[C@@H](S)S1.N | 71.0 ± 0.7 | 15.1 ± 0.7 | loss of ammonia |
| C=O.C[C@@H]1C[C@H](N)[C@@H](S)S1 | 92.8 ± 0.7 | 22.0 ± 0.7 | loss of formaldehyde |
| CC(CO)(CC=N)SCS | 99.7 ± 0.7 | 17.4 ± 0.7 |  |

* * *

Start: CPCC(C)=N.NC(Cl)Br

| product | barrier (kcal/mol) | reaction energy (kcal/mol) | kind |
|---|---|---|---|
| CPCC(C)(N)[NH2+][C-](Cl)Br | 43.9 ± 0.7 | 31.8 ± 0.7 | addition |

* * *

Start: C/N=C(\P)CN.C=C(Cl)CO

| product | barrier (kcal/mol) | reaction energy (kcal/mol) | kind |
|---|---|---|---|
| CN(/C(P)=C\N)C(C)(Cl)CO | 40.0 ± 0.8 | -27.9 ± 0.8 | addition |
| C/N=C/CN.C=C(Cl)COP | 66.2 ± 0.8 | -3.2 ± 0.8 |  |
| C/[NH+]=C(\P)CN.C=C=CO.[Cl-] | 66.7 ± 0.8 | 7.1 ± 0.8 | loss of chloride |

* * *

Start: C1=NPNCS1.CC(=O)c1nnc[nH]1

| product | barrier (kcal/mol) | reaction energy (kcal/mol) | kind |
|---|---|---|---|
| C[C@](O)(c1nnc[nH]1)[C@H]1N=PNCS1 | 30.1 ± 1.0 | -17.1 ± 1.0 | addition |
| CC(=O)C1=NN[C@H]([C@H]2N=PNCS2)N1 | 34.2 ± 1.0 | -2.6 ± 1.0 | addition |